Easiest reactions found, calculated (gas phase, electronic energies; reactants and products apart; closed-shell steps only)

{"reactant": "Cc1[nH]oc(=O)c1P", "reactions_kj_mol": [{"product": "CC(=N)C1(P)OC1=O", "barrier": 191, "reaction_energy": 32, "error": 9, "type": "[1,3] shift of a group"}, {"product": "C/C(=N/O)C(P)=C=O", "barrier": 240, "reaction_energy": 85, "error": 2}, {"product": "CC12NOC(O)=C1P2", "barrier": 285, "reaction_energy": 244, "error": 3}, {"product": "CC1=C2PC2(O)ON1", "barrier": 308, "reaction_energy": 277, "error": 2}, {"product": "CC1NOC(=O)C1=P", "barrier": 327, "reaction_energy": 59, "error": 2, "type": "[1,3] hydrogen shift"}, {"product": "Cc1noc(O)c1P", "barrier": 449, "reaction_energy": 2, "error": 2, "type": "[1,5] hydrogen shift"}]}

{"reactant": "[SiH3]OCCc1ccccc1", "reactions_kj_mol": [{"product": "C1=CC2C=C(C1)CCO[SiH2]2", "barrier": 248, "reaction_energy": 121, "error": 3}]}

{"reactant": "C=C1C[C@H]2C[C@@H]12.NCC1CPO1", "reactions_kj_mol": [{"product": "C[C@]1(NC[C@H]2CPO2)C[C@H]2C[C@H]21", "barrier": 210, "reaction_energy": -89, "error": 4, "type": "addition"}, {"product": "C(NC[C@@H]1C[C@H]2C[C@H]21)[C@H]1CPO1", "barrier": 372, "reaction_energy": -61, "error": 4, "type": "addition"}]}

{"reactant": "O[SiH2]OCc1ccncc1", "reactions_kj_mol": [{"product": "O[Si@H]1OCC2=CCN=C[C@@H]21", "barrier": 240, "reaction_energy": 41, "error": 3}, {"product": "C1=CC2(CC=N1)CO[SiH2]O2", "barrier": 301, "reaction_energy": 117, "error": 3}, {"product": "O=Cc1ccncc1.O[SiH3]", "barrier": 310, "reaction_energy": 199, "error": 3}, {"product": "Cc1ccncc1.O=[SiH]O", "barrier": 334, "reaction_energy": 69, "error": 3}, {"product": "C1=C[C@H]2CO[SiH2]O[C@@H]2C=N1", "barrier": 366, "reaction_energy": 113, "error": 3}]}

{"reactant": "C=C=C(C=N)OCC(C)(C)C", "reactions_kj_mol": [{"product": "C#N.CC#COCC(C)(C)C", "barrier": 195, "reaction_energy": 83, "error": 3, "type": "loss of hydrogen cyanide"}, {"product": "CC#CC=N.CC(C)(C)C=O", "barrier": 216, "reaction_energy": 29, "error": 3}, {"product": "C=CC1(OCC(C)(C)C)C=N1", "barrier": 223, "reaction_energy": 44, "error": 9}, {"product": "C=CC1(C=N)CC(C)(C)CO1", "barrier": 228, "reaction_energy": -103, "error": 9}, {"product": "C=C(CC(C)(C)C)C(=O)C=N", "barrier": 297, "reaction_energy": -123, "error": 3, "type": "[1,3] shift of a group"}, {"product": "CC(C)(C)COC1=CCN=C1", "barrier": 391, "reaction_energy": -126, "error": 3}, {"product": "CC1=C(OCC(C)(C)C)C=N1", "barrier": 407, "reaction_energy": 127, "error": 4}]}

{"reactant": "C#CC#CCBr.FC1=C(CS)P1", "reactions_kj_mol": [{"product": "FC1=PC1(/C=C/C#CCBr)CS", "barrier": 87, "reaction_energy": -197, "error": 4, "type": "addition"}, {"product": "F[C@]12C=C=C=C(CBr)[C@@]1(CS)P2", "barrier": 105, "reaction_energy": -153, "error": 4, "type": "[4+2] cycloaddition"}, {"product": "F[C@]12P[C@@]1(CS)C=C=C=C2CBr", "barrier": 117, "reaction_energy": -135, "error": 4, "type": "[4+2] cycloaddition"}, {"product": "C#CC(=C=CBr)[C@]1(CS)P[C@H]1F", "barrier": 124, "reaction_energy": -168, "error": 4, "type": "addition"}, {"product": "FC1=C(CSC=C=C=CCBr)P1", "barrier": 163, "reaction_energy": -120, "error": 4, "type": "addition"}]}